Lowest calculated barriers found (electronic energies, gas phase; reactants and products apart; closed-shell steps only; machine-learned potential)

{
 "reactant": "CC[C@H](C)[C@](C)(S)CC",
 "reactions_kcal_mol": [
  {
   "product": "C/C=C(/C)C(C)CC.S",
   "barrier": 62.7,
   "reaction_energy": 19.8,
   "error": 0.7,
   "type": "loss of hydrogen sulfide"
  },
  {
   "product": "CCC(C)=S.CCCC",
   "barrier": 75.2,
   "reaction_energy": 16.5,
   "error": 0.6
  },
  {
   "product": "CC.CCC(C)C(C)=S",
   "barrier": 76.4,
   "reaction_energy": 15.7,
   "error": 0.6,
   "type": "loss of ethane"
  },
  {
   "product": "C.CCC(=S)C(C)CC",
   "barrier": 86.5,
   "reaction_energy": 13.3,
   "error": 2.1,
   "type": "loss of methane"
  },
  {
   "product": "C=C.CC[C@H](C)[C@H](C)S",
   "barrier": 110.1,
   "reaction_energy": 25.2,
   "error": 0.7,
   "type": "loss of ethylene"
  }
 ]
}


{
 "reactant": "C=C1CC(N)NS1",
 "reactions_kcal_mol": [
  {
   "product": "C=C1CC=NS1.N",
   "barrier": 53.2,
   "reaction_energy": 7.8,
   "error": 0.5,
   "type": "loss of ammonia"
  },
  {
   "product": "N=CCC(=S)CN",
   "barrier": 58.6,
   "reaction_energy": 5.0,
   "error": 0.6
  },
  {
   "product": "C=C(C)SNC=N",
   "barrier": 60.6,
   "reaction_energy": 4.8,
   "error": 0.5
  },
  {
   "product": "C=C(CC=N)SN",
   "barrier": 61.4,
   "reaction_energy": 11.4,
   "error": 0.5
  },
  {
   "product": "C=C1C=CNS1.N",
   "barrier": 68.5,
   "reaction_energy": 12.7,
   "error": 0.5,
   "type": "loss of ammonia"
  },
  {
   "product": "CC(=S)CC(=N)N",
   "barrier": 68.6,
   "reaction_energy": -12.7,
   "error": 0.5
  },
  {
   "product": "C[C@]12C[C@@H](N)N1S2",
   "barrier": 88.6,
   "reaction_energy": 19.2,
   "error": 0.5
  }
 ]
}


{
 "reactant": "BC.COc1ccc(C2CO2)cc1",
 "reactions_kcal_mol": [
  {
   "product": "CB[C@H]1C=C([C@@H]2CO2)CC=C1OC",
   "barrier": 38.1,
   "reaction_energy": -2.6,
   "error": 0.9,
   "type": "addition"
  }
 ]
}


{
 "reactant": "COC(F)(/C=C/N)C[SiH3]",
 "reactions_kcal_mol": [
  {
   "product": "C=O.NC/C=C(\\F)C[SiH3]",
   "barrier": 54.4,
   "reaction_energy": 23.6,
   "error": 0.6,
   "type": "loss of formaldehyde"
  },
  {
   "product": "COC(F)(C[SiH3])CC=N",
   "barrier": 65.8,
   "reaction_energy": -0.8,
   "error": 0.6,
   "type": "[1,3] hydrogen shift"
  },
  {
   "product": "CO.N/C=C/C(F)=C/[SiH3]",
   "barrier": 66.0,
   "reaction_energy": 18.7,
   "error": 0.6,
   "type": "loss of methanol"
  },
  {
   "product": "C=[SiH2].CO/C(F)=C/CN",
   "barrier": 75.7,
   "reaction_energy": 53.0,
   "error": 0.6
  },
  {
   "product": "CO.NC=C=C(F)C[SiH3]",
   "barrier": 81.1,
   "reaction_energy": 40.7,
   "error": 0.6,
   "type": "loss of methanol"
  }
 ]
}


{
 "reactant": "CSC(=O)C#N.S=C(Cl)C1C=C1",
 "reactions_kcal_mol": [
  {
   "product": "CSC(=O)C(=N)C1C=C1C(=S)Cl",
   "barrier": 31.2,
   "reaction_energy": -16.4,
   "error": 0.9,
   "type": "addition"
  },
  {
   "product": "CSC1=C=N[C@H]2[C@@H](O1)[C@H]2C(=S)Cl",
   "barrier": 48.3,
   "reaction_energy": 18.0,
   "error": 0.8,
   "type": "[4+2] cycloaddition"
  },
  {
   "product": "CSC1=C=NC(Cl)(C2C=C2)SO1",
   "barrier": 57.0,
   "reaction_energy": 51.9,
   "error": 0.8,
   "type": "[4+2] cycloaddition"
  }
 ]
}


{
 "reactant": "BrC1=NOCC1.O=C=CCl",
 "reactions_kcal_mol": [
  {
   "product": "O=C(CCl)N1OCC=C1Br",
   "barrier": 42.8,
   "reaction_energy": -22.7,
   "error": 0.7,
   "type": "addition"
  },
  {
   "product": "O=C1ON=C(Br)CCC1Cl",
   "barrier": 52.1,
   "reaction_energy": -40.9,
   "error": 0.8
  },
  {
   "product": "O=CC(Cl)N1OCC=C1Br",
   "barrier": 52.6,
   "reaction_energy": -13.2,
   "error": 2.1,
   "type": "addition"
  },
  {
   "product": "Cl/C=C(/Br)OC1=NOCC1",
   "barrier": 59.0,
   "reaction_energy": -14.3,
   "error": 0.7
  },
  {
   "product": "O[C][C@H](Cl)[C@H]1CON=C1Br",
   "barrier": 75.3,
   "reaction_energy": 18.9,
   "error": 0.7,
   "type": "addition"
  }
 ]
}


{
 "reactant": "N#CC1CO1.[SiH4]",
 "reactions_kcal_mol": [
  {
   "product": "[SiH3]/N=C/C1CO1",
   "barrier": 48.7,
   "reaction_energy": -24.9,
   "error": 0.4,
   "type": "addition"
  },
  {
   "product": "N#CCCO[SiH3]",
   "barrier": 58.5,
   "reaction_energy": -68.8,
   "error": 0.5
  },
  {
   "product": "CC(C#N)O[SiH3]",
   "barrier": 59.0,
   "reaction_energy": -67.3,
   "error": 0.5
  },
  {
   "product": "N=C([SiH3])C1CO1",
   "barrier": 66.1,
   "reaction_energy": -14.3,
   "error": 0.5,
   "type": "addition"
  }
 ]
}


{
 "reactant": "CC(C)C1CO1.CS",
 "reactions_kcal_mol": [
  {
   "product": "CSCC(O)C(C)C",
   "barrier": 51.2,
   "reaction_energy": -34.8,
   "error": 0.6
  }
 ]
}


{
 "reactant": "CC(=O)NS.OCC(F)CO",
 "reactions_kcal_mol": [
  {
   "product": "C[C@](O)(NS)OC[C@@H](F)CO",
   "barrier": 38.5,
   "reaction_energy": -1.2,
   "error": 0.8,
   "type": "addition"
  },
  {
   "product": "CC(=O)C(F)(CO)CO.NS",
   "barrier": 76.7,
   "reaction_energy": 8.3,
   "error": 0.8
  },
  {
   "product": "C.O=C(NS)OCC(F)CO",
   "barrier": 77.8,
   "reaction_energy": -8.4,
   "error": 0.8
  }
 ]
}


{
 "reactant": "C=CC[C@H]1O[C@@H]1CC(=O)O",
 "reactions_kcal_mol": [
  {
   "product": "C=CCC(O)/C=C/C(=O)O",
   "barrier": 55.7,
   "reaction_energy": -12.1,
   "error": 0.4
  },
  {
   "product": "C=CCC(O)/C=C\\C(=O)O",
   "barrier": 58.2,
   "reaction_energy": -8.1,
   "error": 0.4
  },
  {
   "product": "C=C/C=C/C(O)CC(=O)O",
   "barrier": 60.0,
   "reaction_energy": -14.0,
   "error": 0.4
  },
  {
   "product": "C=CC[C@H]1O[C@@H]1C.O=C=O",
   "barrier": 79.0,
   "reaction_energy": -5.7,
   "error": 0.4,
   "type": "loss of carbon dioxide"
  },
  {
   "product": "O=C(O)C[C@]12CCC[C@H]1O2",
   "barrier": 100.6,
   "reaction_energy": -21.7,
   "error": 0.4
  }
 ]
}


{
 "reactant": "OC1=C=C(Cl)CCC1",
 "reactions_kcal_mol": [
  {
   "product": "O=C1C=C(Cl)CCC1",
   "barrier": 20.6,
   "reaction_energy": -48.9,
   "error": 0.6,
   "type": "[1,3] hydrogen shift"
  },
  {
   "product": "OC1(Cl)C#CCCC1",
   "barrier": 55.9,
   "reaction_energy": 17.2,
   "error": 0.6,
   "type": "[1,3] shift of a group"
  },
  {
   "product": "C=C.C=C(O)C#CCl",
   "barrier": 59.5,
   "reaction_energy": 34.5,
   "error": 0.6,
   "type": "retro-[4+2] cycloaddition"
  },
  {
   "product": "Cl.OC1=C=C=CCC1",
   "barrier": 65.3,
   "reaction_energy": 45.4,
   "error": 0.6,
   "type": "loss of hydrogen chloride"
  },
  {
   "product": "C=CCC(Cl)=C=CO",
   "barrier": 66.7,
   "reaction_energy": 4.8,
   "error": 0.6
  },
  {
   "product": "CCCC(Cl)=C=C=O",
   "barrier": 80.0,
   "reaction_energy": -9.7,
   "error": 0.6
  }
 ]
}


{
 "reactant": "CS/C=C(/C)C(C)=N",
 "reactions_kcal_mol": [
  {
   "product": "CSC1NC(C)=C1C",
   "barrier": 51.5,
   "reaction_energy": 16.8,
   "error": 0.6,
   "type": "ring closure (ring of 4)"
  },
  {
   "product": "CC1=C(C)NCSC1",
   "barrier": 77.6,
   "reaction_energy": -7.2,
   "error": 2.1
  },
  {
   "product": "CSCC1(C)N=C1C",
   "barrier": 90.2,
   "reaction_energy": 20.5,
   "error": 0.6
  },
  {
   "product": "C.CS/C=C(/C)C#N",
   "barrier": 103.1,
   "reaction_energy": 3.9,
   "error": 0.6,
   "type": "loss of methane"
  }
 ]
}